Computed reactions, easiest found (gas phase, no zero-point energy; reactants and products apart; closed-shell steps only; machine-learned potential)

reaction, reaction energy, barrier (kJ/mol)
CC[C@](N)([SiH2]C)[C@H](F)CO -> CC[C@@]1(N)[C@H](F)CO[Si@@H]1C.[H][H] | -54 ± 3 | 176 ± 3
CC[C@](N)([SiH2]C)[C@H](F)CO -> CC[C@H]([C@H](F)CO)[Si@H](C)N | -134 ± 3 | 274 ± 3
CC[C@](N)([SiH2]C)[C@H](F)CO -> C=C(F)C(N)(CC)[SiH2]C.O | 48 ± 3 | 329 ± 3
CC[C@](N)([SiH2]C)[C@H](F)CO -> C=C.C[SiH2][C-]([NH3+])C(F)CO | 287 ± 3 | 338 ± 3
CCCC(O)=C(F)F -> C=C.C=C(O)C(F)F | 81 ± 2 | 236 ± 3
CCCC(O)=C(F)F -> CCCC(=O)C(F)F | -66 ± 2 | 303 ± 2
CCCC(O)=C(F)F -> C[C@H]1C[C@]1(O)C(F)F | -5 ± 2 | 322 ± 9
CC(=O)C/C=C/O[Si](C)(C)C -> C[C@H]1C=C[C@H](O[Si](C)(C)C)O1 | -4 ± 3 | 250 ± 3
CC(=O)C/C=C/O[Si](C)(C)C -> CC1=CCC(O[Si](C)(C)C)O1 | -27 ± 3 | 253 ± 3
CC(=O)C/C=C/O[Si](C)(C)C -> C/C(O)=C\C=C\O[Si](C)(C)C | 29 ± 3 | 274 ± 3
CC(=O)C/C=C/O[Si](C)(C)C -> C[Si](C)(C)OC1CCC(=O)C1 | -66 ± 3 | 280 ± 9
CC(=O)C/C=C/O[Si](C)(C)C -> CC(=O)/C=C/CO[Si](C)(C)C | 9 ± 3 | 320 ± 3
CC(=O)C/C=C/O[Si](C)(C)C -> C/C=C/O[Si](C)(C)C.C=C=O | 117 ± 3 | 373 ± 3
CN(C)C(N)=O.Oc1cnco1 -> CN(C)C(=N)O.O=C1CN=CO1 | 9 ± 4 | 36 ± 4
CN(C)C(N)=O.Oc1cnco1 -> CN(C)C(=N)OC1(O)CN=CO1 | 13 ± 4 | 162 ± 4
CN(C)C(N)=O.Oc1cnco1 -> CN(C)C(=O)N[C@H]1N=C[C@H](O)O1 | -26 ± 4 | 243 ± 4